Isomers, calculated energies in kcal/mol (gas phase, no zero-point energy; best shapes found)

C=N/C(Cl)=C/N < C=N/C(Cl)=C\N < NC1CN=C1Cl < Cl[C@@]12NC[C@@H]1N2
0.0, 1.2 ± 0.4, 10.0 ± 0.4, 33.1 ± 0.4

CCN/C(Cl)=N/OC < CC/N=C(\Cl)NOC < CC/N=C(/Cl)NOC
0.0, 5.2 ± 0.6, 10.5 ± 0.6

C=C=C(Br)C(=N)F < C=C=C/C(F)=N/Br < C=C=C=C(F)NBr
0.0, 16.7 ± 0.5, 42.0 ± 0.5

C=NN(SS)C(C)=O < CC1(SS)N=NCO1 < CC1(S[S-])N=[NH+]CO1 < CC1(SS)[N-][NH+]=CO1
0.0, 1.3 ± 0.6, 19.8 ± 0.7, 21.8 ± 0.6

C#C[SiH](C)C(=O)/N=C\CC=O < C#C[SiH](C)C(=O)/N=C\OC=C ≈ C#C[Si@@H](C)C1=N[C@@H]2C[C@H](O1)O2
0.0, 11.3 ± 0.8, 11.3 ± 0.8

CN/N=C1\CC=C1C < C=CC(C)=C=NNC < C/C=C(/C)[C]/N=N/C < C=C1[C@@H]2C[C@]12NNC
0.0, 4.9 ± 0.6, 12.1 ± 0.6, 41.7 ± 0.6

C=CC(N)([O-])C=C < [CH-]=CC(N)(O)C=C < C=[C-]C(N)(O)C=C < C=CC1(N)[CH-]CO1
0.0, 19.9 ± 0.5, 23.6 ± 0.5, 39.6 ± 0.5

O=C1CC(=O)N(B(O)O)C(=O)N1 < O=c1cc(O)n(B(O)O)c(=O)[nH]1 < O=C1CC(O)=NC(=O)N1B(O)O < O=C=NC(=O)CC(=O)NB(O)O < O=C1CC(=O)N(B(O)O)C(O)=N1 < CC(=O)N(B(O)O)C(=O)N=C=O < NC(=O)N(B(O)O)C(=O)C=C=O < O=C=NC(=O)C/C(O)=N/B(O)O < C=C(O)N(B(O)O)C(=O)N=C=O < N=C(O)N(B(O)O)C(=O)C=C=O
0.0, 4.7 ± 0.8, 13.6 ± 0.8, 18.4 ± 0.8, 20.9 ± 0.8, 23.2 ± 0.8, 31.7 ± 0.8, 36.8 ± 0.8, 38.0 ± 0.8, 50.0 ± 0.8

C[C@@H]1CCN([C@H](C)F)C1 < C[C@@H]1CC[C@H](C)N(F)C1 < C=CCCC(C)CNF
0.0, 35.7 ± 0.6, 61.1 ± 0.6

CC1SC(=O)OC=C1C=O < C=C/C(C=O)=C\OC(O)=S < CC(SC=O)=C(C=O)C=O < C[C@@H]1SC(=O)O[C@@H]2OC=C21
0.0, 22.4 ± 0.7, 22.6 ± 0.7, 32.1 ± 0.7